Hydrogen shift: 10 computed examples (electronic energies, gas phase; closed-shell steps only; machine-learned potential, ±0.6 kcal/mol)

barrier in kcal/mol
- BrC1=[O+][CH-]C[SiH2]1 → BrC1=[SiH]CCO1: 25
- ClC1=NNCN=N1 → ClC1N=[N+]=CN[N-]1: 28
- CC1=[S+][BH-](CO)C1=N → CC1SB(CO)C1=N: 40
- CC1(O)NSC(F)=C1F → C[C@@]1(O)N=[S+][C-](F)[C@H]1F: 58
- CN1C=CC(CCl)O1 → C[NH+]1C=C[C-](CCl)O1: 66
- [SiH3]C1=NCCNC1 → [SiH3]C1=N[CH-]C[NH2+]C1: 66
- CC#CN1CCC(F)C1 → CC#C[NH+]1C[CH-]C(F)C1: 74
- CN1[C@@H](O)CCC[C@]1(C)F → C[NH+]1C(O)[CH-]CCC1(C)F: 74
- C[C@@H]1C[C@@H](C=N)N(C)C1 → CC1[CH-]C(C=N)[NH+](C)C1: 78
- N#C[C@H]1[C@@H]2[C@H](c3ccc(N)cc3)[C@H]12 → N#C[C@H]1[C@@H]2[C@H](C3=CCC(=N)C=C3)[C@H]12: 81